Calculated barriers for different R in [R]C(CO)CC1CCC1 (loss of formaldehyde) (gas phase, electronic energies; products apart; closed-shell steps only; lowest routes found)

R = hydroxy: OCC(O)CC1CCC1 → C=O.OCCC1CCC1

| R | barrier (kcal/mol) | reaction energy (kcal/mol) |
|---|---|---|
| methoxy | 105.0 ± 0.4 | 21.7 ± 0.4 |
| cyanomethyl | 97.8 ± 0.8 | 19.8 ± 0.8 |
| methoxymethyl | 96.5 ± 0.5 | 21.4 ± 0.4 |
| hydroxy | 98.6 ± 0.4 | 23.5 ± 0.4 |
| H | 91.8 ± 2.0 | 17.9 ± 0.3 |